Loss of ethane, calculated (gas phase, no zero-point energy; closed-shell steps only; ±0.6 kcal/mol)

barrier in kcal/mol
C=C1[C@H](C)C(=C)[C@]1(S)CC → C=C1C(=S)C(=C)C1C.CC: 80
BCC(CC)C(=C)C → B/C=C/C(=C)C.CC: 87
CCC(N)(SC)SC → CC.CSC(=N)SC: 102
CCC(O)(F)CN([SiH3])C[SiH3] → CC.O=C(F)CN([SiH3])C[SiH3]: 89